Partners for OCC1CO1: lowest computed barriers found (gas phase, electronic energies; reactants and products apart; closed-shell steps only)

hydrogen fluoride: OCC(O)CF, barrier 1.98 ± 0.02 eV, ΔE -1.11 ± 0.02 eV
trimethylamine: CNC.COCC1CO1, barrier 3.51 ± 0.03 eV, ΔE +0.34 ± 0.03 eV
acetic acid: CC(O)(O)OCC1CO1, barrier 1.74 ± 0.02 eV, ΔE +0.13 ± 0.02 eV
hydrazoic acid: C=NN=N.O=CCO, barrier 2.25 ± 0.03 eV, ΔE -0.04 ± 0.02 eV
formonitrile oxide: [CH]N(CO)OCC=O, barrier 3.42 ± 0.02 eV, ΔE -0.09 ± 0.02 eV
1,3-butadiene: C/C=C\C[C@@H](O)[C@H]1CO1, barrier 2.03 ± 0.09 eV, ΔE -1.04 ± 0.02 eV
dimethylamine: C[NH+](C)CC([O-])CO, barrier 1.99 ± 0.03 eV, ΔE +0.26 ± 0.02 eV
hydroxylamine: COC(CO)ON, barrier 2.92 ± 0.03 eV, ΔE -1.05 ± 0.02 eV
phosphaethene: CPOCC1CO1, barrier 1.24 ± 0.02 eV, ΔE -1.48 ± 0.02 eV